Lowest calculated barriers found (electronic energies, gas phase; products apart; closed-shell steps only)

Reactions of O=C(/C=C/C(O)c1cccs1)C(F)(F)F
- O[C@@H]1[C@@H]2C=C(C(F)(F)F)O[C@H]3C=CS[C@@]312: activation energy 208 ± 4 kJ/mol, ΔE 95 ± 4 kJ/mol
- O=C/C=C/C(=O)C(F)(F)F.c1ccsc1: activation energy 327 ± 4 kJ/mol, ΔE 65 ± 4 kJ/mol
- C=CC(=O)C(F)(F)F.O=Cc1cccs1: activation energy 360 ± 4 kJ/mol, ΔE 49 ± 4 kJ/mol
- OC1CC=C(C(F)(F)F)Oc2ccsc21: activation energy 407 ± 4 kJ/mol, ΔE -11 ± 4 kJ/mol


Reactions of NC(O)/C=C/C(=O)Cl
- N.O=C/C=C/C(=O)Cl: activation energy 171 ± 2 kJ/mol, ΔE 44 ± 2 kJ/mol
- N[C@@H](O)[C@H](Cl)C=C=O: activation energy 190 ± 2 kJ/mol, ΔE 39 ± 2 kJ/mol
- N=C/C=C/C(=O)Cl.O: activation energy 230 ± 2 kJ/mol, ΔE 45 ± 2 kJ/mol
- N[C@@H]1O[C@@H]1CC(=O)Cl: activation energy 272 ± 2 kJ/mol, ΔE 51 ± 2 kJ/mol
- NC(O)C=C=C(O)Cl: activation energy 327 ± 2 kJ/mol, ΔE 151 ± 2 kJ/mol


Reactions of O=C(/C=C/C(O)Oc1ccccc1)C1CC1
- O=C(/C=C/[C@@H](O)[C@@H]1C=CC=CC1=O)C1CC1: activation energy 253 ± 9 kJ/mol, ΔE 52 ± 3 kJ/mol


Reactions of CC(O)/C=C/C(=O)C=O
- O=C/C(O)=C/[C@@H]1C[C@@H]1O: activation energy 239 ± 2 kJ/mol, ΔE 36 ± 2 kJ/mol
- C=C/C=C/C(=O)C=O.O: activation energy 303 ± 2 kJ/mol, ΔE 42 ± 2 kJ/mol
- CC(O)C=C=C(O)C=O: activation energy 305 ± 2 kJ/mol, ΔE 90 ± 2 kJ/mol
- CC=C=CC(=O)C=O.O: activation energy 327 ± 2 kJ/mol, ΔE 102 ± 2 kJ/mol
- C=CC(=O)C=O.CC=O: activation energy 387 ± 2 kJ/mol, ΔE 67 ± 2 kJ/mol


Reactions of NC(=O)C(O)/C=C/C(=O)O
- N=C(O)C(O)/C=C/C(=O)O: activation energy 207 ± 3 kJ/mol, ΔE 57 ± 3 kJ/mol
- N.O=C/C=C/C(=O)O.[C-]#[O+]: activation energy 256 ± 3 kJ/mol, ΔE 124 ± 3 kJ/mol
- N=C=O.O=C(O)/C=C/CO: activation energy 402 ± 3 kJ/mol, ΔE 79 ± 3 kJ/mol


Reactions of O=C(/C=C/C(O)c1ccncc1)c1cccs1
- C=CC(=O)c1cccs1.O=Cc1ccncc1: activation energy 386 ± 5 kJ/mol, ΔE 59 ± 5 kJ/mol